Reactions found by calculation (electronic energies, gas phase; relative to separate molecules; from a machine-learned potential, ±0.9 kcal/mol)

C[C@H](Cl)[C@@H](F)[PH2:3].O=[C:1]=C1C2=[CH:2]C12 → C[C@H](Cl)[C@@H](F)[PH:3][C@H:2]1C2=C([CH:1]=O)[C@H]21 (addition): broken P3-H4; formed C1-H4, C2-P3; ΔE = -33 kcal/mol; barrier 31 kcal/mol